Isomers, calculated energies in kcal/mol (gas phase, electronic energies; best shapes found; machine-learned potential)

C/C(N=O)=C1\CC=CC(=S)S1 < C=C(N=O)[C@@]12C[C@@H]1CC(=S)S2 < O=NC1=C2CC(CC(=S)S2)C1 < O=NC1=C2CC2CC(=S)SC1 < C=C(N=O)C1=CC1CC(=S)S
0.0, 12.4 ± 0.8, 21.2 ± 2.1, 30.9 ± 0.8, 54.4 ± 0.8

CC[C@@H]1S[C@]1(C)CCN < CCC(S)/C(C)=C/CN < CC[C@@H](S)[C@@H](C)[C@@H]1CN1
0.0, 4.9 ± 0.6, 16.5 ± 0.6

FCC1CCCC(=S)C1 < FCC1C=C(S)CCC1 ≈ C[C@@H]1CC(=S)C[C@H]1CF < C=C1C[C@@H](CF)[C@H](C)S1 < C[C@@H]1CC(=S)C[C@@H]1CF < C[C@@H]1C=C(S)C[C@H]1CF < C=CC(CF)CC(=C)S < C=C(S)CC/C=C/CF
0.0, 2.6 ± 0.6, 2.6 ± 0.6, 3.4 ± 0.6, 3.8 ± 0.6, 5.1 ± 0.6, 25.6 ± 0.6, 26.4 ± 0.6

CC#CC#CC1CO/C1=N\C < CC#CC#CC1=C(NC)OC1 < C=C=C=C=CC1CO/C1=N\C
0.0, 6.3 ± 0.8, 9.4 ± 0.8

C=C(Br)C(O)F < C=C(F)C(O)Br < C[C@@]1(Br)O[C@H]1F < OC/C(Br)=C\F < C[C@@]1(Br)O[C@@H]1F
0.0, 4.6 ± 0.4, 10.9 ± 0.4, 11.3 ± 0.4, 12.5 ± 0.4

CC/N=C(F)/C(C)=C(\C)Br < CC/N=C(F)\C(C)=C(/C)Br < CC/N=C(F)/C(C)=C(/C)Br < CCN1C(C)=C(C)C1(F)Br < CCN1C(F)=C(C)C1(C)Br
0.0, 0.9 ± 0.7, 2.8 ± 0.7, 16.8 ± 0.7, 18.6 ± 0.7